Loss of acetaldehyde: 10 computed examples (gas phase, electronic energies; products apart; closed-shell steps only; from a machine-learned potential)

reaction energy in eV
CC(O)N(C)C#CN=S → CC=O.CNC#CN=S: 0.93 ± 0.09
CCOC(=O)/C(C)=C\N → CC(=C=O)CN.CC=O: 1.90 ± 0.03
CC(C)[C@@H](O)N[C@@H](C)O → CC(C)C(N)O.CC=O: 0.56 ± 0.03
CC(=N)C(C)CC(C)=O → C=C(C)C(C)=N.CC=O: 1.23 ± 0.03
CC1(C)OCCNC1Cl → CC(C)(Cl)C=N.CC=O: 0.75 ± 0.03
CC(O)CC1=NC1 → C=C=NC.CC=O: 0.35 ± 0.02
CC(C)N1OCCO1 → CC(C)N=O.CC=O: -0.41 ± 0.02
CC(O)N1CCN=C(Cl)[SiH2]1 → CC=O.ClC1=NCCN[SiH2]1: 0.59 ± 0.03
C=C/C=N/C(N)(C#N)OC=C → C=C/C=N/C(=N)C#N.CC=O: -0.04 ± 0.03
CNC(C)OCS → CC=O.CNCS: 0.42 ± 0.02